[1,2] hydrogen shift, calculated barrier and reaction energy (gas phase, no zero-point energy; closed-shell steps only)

(barrier, reaction energy; kJ/mol)
OC#CC/C=C/O>>O[C]/C=C\C=C\O  253 ± 1  53 ± 1
C#C[C@H]1C[C@H](/C=N\S)C1>>C#C[C@H]1C[C@H](/C=[NH+]\[S-])C1  201 ± 3  16 ± 3
C=CCC(=O)N(O)CC>>C=CCC(=O)[NH+]([O-])CC  255 ± 3  117 ± 3
CB/C=C1/CN=C[SiH]1C>>C/[BH-]=C\[C@@H]1C=[N+]=C[Si@H]1C  245 ± 9  149 ± 3
CC(C=O)N(C)C>>[CH2-][NH+](C)C(C)C=O  336 ± 2  253 ± 2
FCCC1=NNCC1>>FCCC1=[NH+][N-]CC1  284 ± 2  108 ± 2
CC1=C(O)C(C)(C)NC1C>>CC1=C(O)C(C)(C)[NH2+][C-]1C  321 ± 3  225 ± 3
CCCC1(CC)NCC1=O>>CCC[C@@]1(CC)[NH+]=C[C@@H]1[O-]  220 ± 3  206 ± 3
COC1=C(C)C(C)N(C)C1>>COC1=C(C)C(C)[NH+](C)[CH-]1  299 ± 3  183 ± 3
C=C=[BH-]C#[O+]>>C=C=BC=O  169 ± 2  133 ± 1
N/C=C1/CCBO1>>N[C]C1CCBO1  247 ± 2  126 ± 2
NC1CC(=O)C(=S)N1O>>NC1CC(=O)C(=S)[NH+]1[O-]  273 ± 3  147 ± 3